Lowest calculated barriers found (gas phase, electronic energies; products in contact; closed-shell steps only)

Reactant: C=C(SC)C1CCC1
Product: C=CCCC(=C)SC
Barrier: 72.0 ± 2.1 kcal/mol
Reaction energy: -2.9 ± 0.6 kcal/mol

Reactant: C=C(SC)C1CCC1
Product: C=CC(C)C(=C)SC
Barrier: 80.8 ± 2.1 kcal/mol
Reaction energy: -2.1 ± 0.6 kcal/mol

Reactant: CC1=NC(=S)COCC1
Product: C[C@H]1CCO[C@H]2SC2=N1
Barrier: 47.7 ± 0.6 kcal/mol
Reaction energy: +15.8 ± 0.6 kcal/mol

Reactant: CC1=NC(=S)COCC1
Product: CC1=NC(S)=COCC1
Barrier: 52.5 ± 0.6 kcal/mol
Reaction energy: +4.4 ± 0.6 kcal/mol

Reactant: CC1=NC(=S)COCC1
Product: C=C(S)/N=C(/C)CC=O
Barrier: 54.0 ± 0.6 kcal/mol
Reaction energy: +4.7 ± 0.6 kcal/mol

Reactant: CC1=NC(=S)COCC1
Product: C/C(CC=O)=N/C1CS1
Barrier: 62.1 ± 0.7 kcal/mol
Reaction energy: +5.7 ± 0.6 kcal/mol

Reactant: CC1=NC(=S)COCC1
Product: C=C(C)/N=C1/COCS1
Barrier: 72.9 ± 0.7 kcal/mol
Reaction energy: +2.4 ± 0.6 kcal/mol

Reactant: CC1=NC(=S)COCC1
Product: CC1=[NH+]C([S-])=COCC1
Barrier: 77.3 ± 0.6 kcal/mol
Reaction energy: +19.9 ± 0.6 kcal/mol

Reactant: N#CC([O-])O
Product: O=CO.[C-]#N
Barrier: 5.4 ± 0.3 kcal/mol
Reaction energy: -6.3 ± 0.3 kcal/mol

Reactant: CC1=C([Si@H](O)[C@@H](C)N)[C@H](C)C1
Product: C=C(C)/C(=C/C)[Si@H](O)[C@@H](C)N
Barrier: 36.6 ± 0.8 kcal/mol
Reaction energy: -3.8 ± 0.8 kcal/mol

Reactant: CC1=C([Si@H](O)[C@@H](C)N)[C@H](C)C1
Product: CC[NH2+][Si@@H]([O-])C1=C(C)C[C@H]1C
Barrier: 69.5 ± 0.8 kcal/mol
Reaction energy: +5.5 ± 0.8 kcal/mol

Reactant: CC1=C([Si@H](O)[C@@H](C)N)[C@H](C)C1
Product: C[C@@H]1C[C@]2(C)C[C@@H](N)[Si@@H](O)[C@@H]12
Barrier: 102.5 ± 0.8 kcal/mol
Reaction energy: +1.8 ± 0.8 kcal/mol